Calculated relative energies of isomers, kcal/mol (gas phase, electronic energies; best shapes found; from a machine-learned potential)

CC(S)(CN(O)C=O)N=N < C[C@@]1(N=N)CN(O)[C@H](O)S1 < CC(C)(N=N)SC(O)N=O
0.0, 1.8 ± 0.7, 21.8 ± 0.7

FC1(Br)CC/C1=C(/S)C=S < F[C@@]1(Br)CC[C@H]1C(=S)C=S < FC1(Br)CC/C1=C1\CSS1 < FC1=C(/C(S)=C\SBr)CC1 < FC1(Br)CC=C1/C(S)=C\S < F[C@@]1(Br)CC[C@@]12C(=S)[C@H]2S
0.0, 0.5 ± 0.7, 0.7 ± 0.7, 3.8 ± 0.7, 5.5 ± 0.7, 20.9 ± 0.7

CC(Br)(CS)/C(C=O)=C\O < C[C@@]1(Br)C(CO)=CO[C@H]1S < C[C@@]1(Br)CS[C@@]1(C=O)CO < CC(Br)(C=S)/C(=C\O)CO
0.0, 1.1 ± 0.8, 1.3 ± 0.7, 15.2 ± 0.7

CCc1nc(C)c(S)s1 < CCC(=S)/N=C(/C)C=S < CCC1(S)N=C(C)C1=S < CC/C(S)=N/C(C)=C=S < CCC(=S)N1C(=S)C1C < C/C(C=S)=N/C1(S)CC1 < CCC(=S)N1C(C)=C1S
0.0, 32.5 ± 0.6, 40.3 ± 0.6, 40.4 ± 0.6, 44.9 ± 0.6, 53.4 ± 0.6, 81.9 ± 0.6

C[C+](C)Cc1ccc(Cl)cc1 < C=C(C)CC1=C[CH+]C(Cl)=CC1 < CC1(C)CC2=C[CH+][C@@]3(Cl)[C@@H]2[C@@H]13
0.0, 18.2 ± 0.8, 46.0 ± 0.8

CC[C@@]1(C)CC[C@H]2S[C@H]21 < CCC1(C)CCCC1=S < CCC1(C)CCC=C1S < C[C@H]1[C@]2(C)CCC[C@]12S < CCC(C)CCC=C=S
0.0, 0.4 ± 0.6, 3.4 ± 0.6, 9.8 ± 0.6, 24.4 ± 0.6

C[C@@H]1CNC[C@H]1Cl < C=C(C)C(Cl)CN < CC1(C)CC(Cl)N1 < CC1(C)NCC1Cl < CC1(C)[NH2+]C[C-]1Cl
0.0, 9.6 ± 0.5, 11.0 ± 0.5, 14.8 ± 0.5, 76.0 ± 0.5

CC#CC1C(=O)OCC1(C)C < C=C(C)COC(=O)C=C=CC < CC#CC(C=O)C(C)(C)C=O < CC#CC(=C=O)C(C)(C)CO < CC1=C=C2C(OCC2(C)C)O1
0.0, 18.0 ± 0.5, 23.2 ± 0.4, 30.4 ± 0.4, 56.2 ± 0.5

C[C@@H]1C(=O)OC[C@@H]1O < C[C@@H]1C(=O)OC[C@H]1O < C/C(=C/CO)C(=O)O < CC1=C(O)OCC1O < CC(=C=O)C(O)CO
0.0, 0.9 ± 0.3, 6.4 ± 0.3, 20.6 ± 0.3, 31.2 ± 0.3

C[C@@H]1C[C@H](O)CN1C < CC(C)N(C)CC=O < CC(CC=O)N(C)C < CC1C[C-](O)C[NH+]1C
0.0, 12.0 ± 0.6, 12.5 ± 0.6, 74.2 ± 0.6